Addition: 6 computed examples (gas phase, electronic energies; relative to separate molecules; closed-shell steps only)

(barrier, reaction energy; kJ/mol)
C/N=C/CON.COCC(=S)Cl | CNC(CON)S/C(Cl)=C\OC | 82 ± 4 | -59 ± 4
C=C(S)C(C)F.C=C[C@@H]1C[C@H]1O | C[C@@H](F)C(=S)C[C@H](C)[C@@H]1C[C@H]1O | 113 ± 4 | -112 ± 4
NN1C=CCC1.OC1=NCC1 | NN1CC[C@@H]([C@]2(O)CC=N2)C1 | 148 ± 3 | -73 ± 3
C/C(O)=C/Cl.NCOC=S | C/C(=C/Cl)OC(S)OCN | 163 ± 3 | +16 ± 3
C#C/N=C(/C)F.C[Si](N)(O)N=O | C[C@@H](F)N=C=CO[Si@](C)(N)N=O | 283 ± 9 | -38 ± 9
C=CC.NCOC(=O)F | C/C=C\C(O)(F)OCN | 321 ± 3 | +23 ± 3